Lowest calculated barriers found (gas phase, electronic energies; relative to separate molecules; products apart, ions in contact; closed-shell steps only)

product, barrier, reaction energy (kJ/mol)

Reactions of C=CC(C)=C(N)N
C/C=C(/C)C(=N)N	114 ± 2	-29 ± 2
CC1=CCC1(N)N	193 ± 2	56 ± 2
C=C/C(C)=C(\[NH-])[NH3+]	232 ± 2	178 ± 2

---

Reactions of CN(C)/N=C/N.O=C1SN2NC12
CN(C)NC=[NH2+].O=C([S-])C1N=N1	11 ± 4	-125 ± 4

---

Reactions of C[C@@]12CC[C@]1(CO)CC2
C=O.C[C@@]12CC[C@@H]1CC2	388 ± 2	93 ± 2